Computed reactions and their energies (gas phase, no zero-point energy; products apart; closed-shell steps only)

BC1=C(OC)C1C1=C(C)CC1
  BC1=C(OC)C1C(=C)C(=C)C   ΔE -6.6 ± 0.8 kcal/mol
  B=C=C(/C=C1\CCC1C)OC   ΔE -14.9 ± 0.8 kcal/mol
  B/C=C(/C=C1\CCC1=C)OC   ΔE -28.6 ± 0.8 kcal/mol
  B[C@@]12[C@@H](OC)[C@@H]1[C@@]21CCC1=C   ΔE 0.6 ± 0.8 kcal/mol
  BC(=C\OC)/C=C1\CC=C1C   ΔE -23.8 ± 0.8 kcal/mol
C=CC1COCC(=O)C1
  C=CC1C=C(O)COC1   ΔE 8.5 ± 0.4 kcal/mol
  C=CC(C=O)CC(=C)O   ΔE 8.3 ± 0.4 kcal/mol
  C=CC(=C)CC(=O)CO   ΔE 4.2 ± 0.4 kcal/mol
CCNN=C=C(C)CN
  CC(C#N)CN.CC=N   ΔE -33.3 ± 0.6 kcal/mol
  C=N.CC#CNNCC   ΔE 37.5 ± 0.6 kcal/mol
  C=C.CC(=C=NN)CN   ΔE 22.8 ± 0.6 kcal/mol
CN[C@@H]1[C@@H]2O[C@]12F
  CN/C=C/C(=O)F   ΔE -91.7 ± 0.5 kcal/mol
  CN/C=C\O[C]F   ΔE -23.7 ± 0.5 kcal/mol
  CN/C=C(\F)C=O   ΔE -67.9 ± 0.5 kcal/mol
C#CC=C(NC)NC
  C=C=C/C(=N/C)NC   ΔE -1.3 ± 0.6 kcal/mol
  C#C/C=C(/[N-]C)[NH2+]C   ΔE 30.0 ± 0.6 kcal/mol
  C#CC/C(=N/C)NC   ΔE -0.1 ± 0.6 kcal/mol
  CNC1C=C=CCN1   ΔE 18.4 ± 0.6 kcal/mol
CSC(C)(P)C=S
  C/C(P)=C\S.C=S   ΔE 28.1 ± 0.5 kcal/mol
  CS[C@@]1(C)P[C@@H]1S   ΔE -1.1 ± 0.5 kcal/mol
  CC(=P)C=S.CS   ΔE 17.5 ± 0.5 kcal/mol
CCC(=O)C(F)NC
  CCC(=O)/C=N\C.F   ΔE 16.8 ± 0.6 kcal/mol
  C=N.CC/C(O)=C/F   ΔE 33.8 ± 0.6 kcal/mol
  C/C=C(\O)C(F)NC   ΔE 10.0 ± 0.6 kcal/mol
CCC(C)CCCOCF
  CCCC(C)CC.O=CF   ΔE -3.7 ± 0.7 kcal/mol
C=C/C(=C\OCC)OC
  CCC/C=C(\C=O)OC   ΔE -14.7 ± 0.4 kcal/mol
C#CCN1SC1C
  C#CC/[N+]([S-])=C/C   ΔE -4.4 ± 0.5 kcal/mol
  C#CC/N=C(/C)S   ΔE -19.1 ± 0.5 kcal/mol
  C#C/C=N/C(C)S   ΔE -14.9 ± 0.5 kcal/mol
  C=C=C.CC1=NS1   ΔE 17.3 ± 0.5 kcal/mol
C=C(C)CC(C)/C(C=O)=N/C
  C=N/C(=C\O)C(C)CC(=C)C   ΔE 7.0 ± 0.8 kcal/mol
  C/N=C(\C=O)[C@@H]1CC[C@@H](C)C1   ΔE -13.8 ± 0.8 kcal/mol
C[C@@]12O[C@@H](CNC1=S)S2
  CC(=O)C(=S)NCC=S   ΔE -7.2 ± 0.7 kcal/mol
  CC(=S)C(=S)NCC=O   ΔE -5.1 ± 0.7 kcal/mol
  C[C@@]12O[C@@H](CN=C1S)S2   ΔE 12.3 ± 0.6 kcal/mol